Loss of acetic acid: 6 computed examples (electronic energies, gas phase; products apart; closed-shell steps only; ±0.7 kcal/mol)

(barrier, reaction energy; kcal/mol)
- CC(=O)OCC(C#N)CO → C=C(C#N)CO.CC(=O)O: 48.6, +13.7
- CC(=O)OCC(F)C#N → C=C(F)C#N.CC(=O)O: 52.0, +12.8
- CC(=O)O/C(O)=C/CBr → CC(=O)O.O=C=CCBr: 17.1, +11.0
- CC(=O)OCC(C#N)CF → C=C(C#N)CF.CC(=O)O: 45.8, +13.5
- CC(=O)NC(C#N)COC(C)=O → C=C(C#N)NC(C)=O.CC(=O)O: 70.1, +12.4
- CC(=O)OC(C#N)CC(F)(F)F → CC(=O)O.N#C/C=C\C(F)(F)F: 51.5, +14.7